[R]c1ccc[nH]1 with methanethiol (addition): calculated barriers against R (gas phase, no zero-point energy; relative to separate molecules; lowest routes found; machine-learned potential, ±0.6 kcal/mol)

R = 2-hydroxyethyl: CS.OCCc1ccc[nH]1 → CSC1(CCO)CC=CN1

| R | barrier (kcal/mol) | reaction energy (kcal/mol) |
|---|---|---|
| methoxy | 38.1 | -3.6 |
| fluoromethyl | 44.2 | 1.6 |
| methyl | 44.7 | 1.8 |
| difluoromethyl | 46.1 | 1.6 |
| 2-hydroxyethyl | 48.4 | 5.0 |